Lowest calculated barriers found (gas phase, no zero-point energy; products apart; from a machine-learned potential, ±0.6 kcal/mol)

product, barrier, reaction energy (kcal/mol)

From C[C@]1(O)C(=S)C[C@H]2C[C@H]21
C[C@]1(O)C(S)=C[C@H]2C[C@H]21	51.2	3.8
C/C(O)=C(/S)CC1C=C1	65.9	44.8
CC1(O)CCC=CC1=S	76.2	-14.9
C[C@@H]1CC(=S)[C@]2(C)O[C@H]12	79.4	2.7
CC(=O)C(=S)CC1CC1	86.8	9.5
C.O=C1C(=S)C[C@H]2C[C@@H]12	93.4	13.6  (loss of methane)

From CC#CN1CC1(C)C(=O)S
CC#CN1CC1(C)C(O)=S	33.2	2.5  ([1,3] hydrogen shift)
C=C=C=NC(C)(C)C(=O)S	69.6	-9.9

From C=C(CF)C(Cl)CN
C/C(=C\Cl)CF.C=N	51.1	22.1
C=C(/C=C\N)CF.Cl	58.0	9.7  (loss of hydrogen chloride)
C=C(CF)[C-](Cl)C[NH3+]	62.0	56.2  ([1,3] hydrogen shift)
NC[C@H](Cl)[C@H]1C[C@H]1F	81.8	7.1
C=C(CF)CCl.C=N	101.7	23.8